Retro-[2+2] cycloaddition: 12 computed examples (gas phase, no zero-point energy; products apart; closed-shell steps only; machine-learned potential)

(barrier, reaction energy; kJ/mol)
CCN1CCC1NO | C=C.CC/N=C/NO | 272 ± 9 | 49 ± 2
CP[C@]1(C)CO[C@@H]1O | C=O.CP/C(C)=C\O | 227 ± 2 | 55 ± 2
N=CC1(C=N)CCO1 | C=C.N=CC(=O)C=N | 260 ± 2 | 34 ± 2
C[C@H]1NC[C@]1(C)C=O | C=C(C)C=O.CC=N | 190 ± 9 | 28 ± 2
CO[C@H]1O[C@H](Br)N1C | C/N=C\OC.O=CBr | 99 ± 2 | 2 ± 2
C/N=C/SC1COC1 | C=CS/C=N/C.C=O | 295 ± 3 | 40 ± 2
CSC(C)(C)C(C)C1CCC1 | C=C.C=CC(C)C(C)(C)SC | 313 ± 9 | 89 ± 3
C=C1C(=O)N(C)/C1=C\C | C=C=C=CC.CN=C=O | 301 ± 3 | 148 ± 3
C[C@H]1[C@H](C)[C@](C)(NO)N1C | C/C=C/C.C/N=C(/C)NO | 287 ± 9 | 58 ± 3
C=C[C@]1(C)P[C@H](P)C1(C)C | C=CC(C)=P.CC(C)=CP | 225 ± 9 | 98 ± 3
CN1OC(=O)N1Cl | CN=O.O=C=NCl | 160 ± 9 | 45 ± 2
COCC1(C)CCN1C | C=C(C)COC.C=NC | 256 ± 9 | 66 ± 3